Lowest calculated barriers found (gas phase, no zero-point energy; relative to separate molecules; products apart, ions in contact; closed-shell steps only; machine-learned potential)

{"reactant": "CSN1CC1S.O=CS", "reactions_kj_mol": [{"product": "CSN1C[C@@H]1S[C@H](O)S", "barrier": 133, "reaction_energy": -35, "error": 3, "type": "addition"}]}


{"reactant": "CO/C(O)=C(\\C)C(S)(Br)C#N", "reactions_kj_mol": [{"product": "Br.CO/C(O)=C(\\C)C(=S)C#N", "barrier": 40, "reaction_energy": -36, "error": 3, "type": "loss of hydrogen bromide"}, {"product": "COC(=O)/C(C)=C(\\Br)C#N.S", "barrier": 105, "reaction_energy": -33, "error": 3, "type": "loss of hydrogen sulfide"}, {"product": "CC(=C=O)C(S)(Br)C#N.CO", "barrier": 193, "reaction_energy": 77, "error": 3, "type": "loss of methanol"}]}


{"reactant": "CC(C)(O)C(=[NH2+])O", "reactions_kj_mol": [{"product": "CC1(C)OC1=[NH2+].O", "barrier": 174, "reaction_energy": 144, "error": 2, "type": "loss of water"}, {"product": "C[C@]1(O)[NH2+][C@@]1(C)O", "barrier": 204, "reaction_energy": 107, "error": 2}, {"product": "CC(C)(O)C([NH3+])=O", "barrier": 255, "reaction_energy": 63, "error": 2, "type": "[1,3] hydrogen shift"}, {"product": "CC(C)(O)C(=N)[OH2+]", "barrier": 268, "reaction_energy": 182, "error": 2, "type": "[1,3] hydrogen shift"}, {"product": "C[C@@]1(O)C[C@]1(N)[OH2+]", "barrier": 405, "reaction_energy": 215, "error": 2}]}


{"reactant": "C=CC(F)NO.NSSCNO", "reactions_kj_mol": [{"product": "C[C@@H](NSSCNO)[C@@H](F)NO", "barrier": 238, "reaction_energy": -96, "error": 4, "type": "addition"}, {"product": "NSSCN(O)CCC(F)NO", "barrier": 327, "reaction_energy": -99, "error": 4, "type": "addition"}]}


{"reactant": "C=CC(O)(S)N(C)CC", "reactions_kj_mol": [{"product": "C=CC(=O)N(C)CC.S", "barrier": 67, "reaction_energy": -38, "error": 3, "type": "loss of hydrogen sulfide"}, {"product": "C=CC(=O)S.CCNC", "barrier": 154, "reaction_energy": 8, "error": 3}, {"product": "C=CC(=S)N(C)CC.O", "barrier": 169, "reaction_energy": -28, "error": 3, "type": "loss of water"}, {"product": "C/C=C(/O)S.C=NCC", "barrier": 249, "reaction_energy": 54, "error": 3}, {"product": "CCN(C)[C@@]1(O)S[C@@H]1C", "barrier": 258, "reaction_energy": -31, "error": 9}, {"product": "C=C.CCN(C)C(=O)S", "barrier": 292, "reaction_energy": -34, "error": 3, "type": "loss of ethylene"}]}


{"reactant": "FC=C=NCCl.O=C1C=C=NO1", "reactions_kj_mol": [{"product": "N#C[C@@H]1C(=O)O/C(=N\\CCl)[C@H]1F", "barrier": 33, "reaction_energy": -628, "error": 9}]}


{"reactant": "CCNN(CC)C(C)NC", "reactions_kj_mol": [{"product": "C.C=NN(CC)C(C)NC", "barrier": 398, "reaction_energy": 52, "error": 9, "type": "loss of methane"}]}


{"reactant": "CC(=O)NCC(=O)Cl.[CH2-][S+](C)C", "reactions_kj_mol": [{"product": "C/C([O-])=N/CC(=O)Cl.C[S+](C)C", "barrier": 23, "reaction_energy": -27, "error": 4, "type": "hydrogen transfer between molecules"}]}